Easiest reactions found, calculated (gas phase, electronic energies; relative to separate molecules; ±4 kJ/mol)

{
 "reactant": "CC/C=C(\\F)Cl.O=c1occ(F)o1",
 "reactions_kj_mol": [
  {
   "product": "C/C=C/[C@@](F)(Cl)[C@H]1OC(=O)O[C@@H]1F",
   "barrier": 148,
   "reaction_energy": -167,
   "type": "addition"
  },
  {
   "product": "CC[C@@H]1O[C@@]2(OC=C(F)O2)[C@@]1(F)Cl",
   "barrier": 245,
   "reaction_energy": 30,
   "type": "[2+2] cycloaddition"
  }
 ]
}